Loss of hydrogen chloride, calculated (gas phase, electronic energies; closed-shell steps only; ±0.6 kcal/mol)

(barrier; kcal/mol)
- C=C(O)OC(O)(Cl)CC → C=C(O)OC(=O)CC.Cl: 25.7
- C[C@]1([C@@H](S)Cl)OCCC1=O → CC1(C=S)OCCC1=O.Cl: 42.7
- O[C@]1(Cl)C[C@@H]2N[C@@H]21 → Cl.OC1=C[C@@H]2N[C@H]12: 48.4
- CBNOC(O)(Cl)Cl → CBNOC(=O)Cl.Cl: 26.2
- C[C@H](CN)[C@H]1CC1(Cl)Cl → C[C@H](CN)[C@H]1C=C1Cl.Cl: 73.5
- F[C@@H]1C[C@@](P)(Cl)C1 → Cl.FC1CC(=P)C1: 54.3
- CC(N)(Cl)/C(Cl)=C\Cl → CC(=N)/C(Cl)=C\Cl.Cl: 22.3
- C[C@]1(Cl)C[C@H](N)CS1 → CC1=CC(N)CS1.Cl: 32.1
- CCC[C@](F)(Cl)[C@H](O)C#N → CC/C=C(\F)C(O)C#N.Cl: 53.3
- C=C(F)C(C)(Cl)C(=N)O → C=C(F)C(=C)C(=N)O.Cl: 58.9
- CNC(Cl)C(CO)CO → C/N=C\C(CO)CO.Cl: 22.1
- CCCC(Cl)C(C)=O → CC/C=C\C(C)=O.Cl: 60.8